Computed reactions and their energies (gas phase, electronic energies; products apart; closed-shell steps only; from a machine-learned potential, ±0.4 kcal/mol)

reactant: COCC(O)c1ccco1
product: CO/C=C/c1ccco1.O
reaction energy: 6.2 kcal/mol

reactant: COCC(O)c1ccco1
product: COCC=O.c1ccoc1
reaction energy: 19.7 kcal/mol

reactant: COCC(O)c1ccco1
product: COC(O)Cc1ccco1
reaction energy: -9.2 kcal/mol

reactant: OC(C[SiH3])C1CC1
product: O.[SiH3]/C=C/C1CC1
reaction energy: 13.7 kcal/mol

reactant: OC(C[SiH3])C1CC1
product: C=C(C)C(O)C[SiH3]
reaction energy: -7.4 kcal/mol

reactant: OC(C[SiH3])C1CC1
product: C[SiH3].O=CC1CC1
reaction energy: 9.8 kcal/mol